Lowest calculated barriers found (gas phase, electronic energies; reactants and products apart; closed-shell steps only; machine-learned potential)

reaction, reaction energy, barrier (kcal/mol)
CP(C)CC(=O)O.F -> CP(C)CC(O)(O)F | -0.1 ± 0.6 | 35.0 ± 0.6
CP(C)CC(=O)O.F -> CP(C)CC(=O)F.O | 6.1 ± 0.6 | 39.1 ± 0.6
CC(=O)O.F -> CC(O)(O)F | 0.9 ± 0.3 | 32.7 ± 0.4
CC(=O)O.F -> CC(=O)F.O | 5.7 ± 0.3 | 38.2 ± 0.3
CC/C=C/CO -> C=CC(O)CC | -1.4 ± 0.2 | 66.7 ± 0.3
CC/C=C/CO -> CCCC1CO1 | 10.3 ± 0.2 | 72.4 ± 0.2
CC/C=C/CO -> CCCCC=O | -11.6 ± 0.2 | 72.5 ± 0.2
CC/C=C/CO -> C=CCC.C=O | 20.1 ± 0.2 | 77.1 ± 2.0
CC/C=C/CO -> C=C=CCC.O | 22.3 ± 0.3 | 81.6 ± 0.2
CC/C=C/CO -> C=C/C=C/C.O | 7.1 ± 0.2 | 83.0 ± 0.3
CC/C=C/CO -> C=C/C=C\C.O | 8.2 ± 0.2 | 84.2 ± 0.2
CC/C=C/CO -> CC/C=C/C=O.[H][H] | 20.2 ± 0.2 | 92.1 ± 0.3